Calculated reactions, lowest barriers found (gas phase, no zero-point energy; reactants and products apart)

Reactant: N=C1NOS1
Product: N=C([S-])[NH+]=O
Reaction energy: 10.5 ± 2.0 kcal/mol
Barrier: 21.6 ± 2.1 kcal/mol

Reactant: N=C1NOS1
Product: N=C([NH-])[S+]=O
Reaction energy: -3.9 ± 2.0 kcal/mol
Barrier: 27.2 ± 2.1 kcal/mol

* * *

Reactant: C=C1CC[C@@]2(O)C[C@@H]12
Product: CC1=CCC(=O)CC1
Reaction energy: -25.7 ± 0.3 kcal/mol
Barrier: 50.3 ± 0.3 kcal/mol

Reactant: C=C1CC[C@@]2(O)C[C@@H]12
Product: CC1=CCC(O)=CC1
Reaction energy: -17.7 ± 0.3 kcal/mol
Barrier: 63.2 ± 0.4 kcal/mol

Reactant: C=C1CC[C@@]2(O)C[C@@H]12
Product: C=C1CCC(=O)CC1
Reaction energy: -23.3 ± 0.3 kcal/mol
Barrier: 67.0 ± 0.3 kcal/mol

Reactant: C=C1CC[C@@]2(O)C[C@@H]12
Product: C=C1CCC(=O)C1C
Reaction energy: -21.2 ± 0.3 kcal/mol
Barrier: 68.1 ± 0.3 kcal/mol

Reactant: C=C1CC[C@@]2(O)C[C@@H]12
Product: C=C1CCC2=CC12.O
Reaction energy: 54.1 ± 0.3 kcal/mol
Barrier: 86.5 ± 0.3 kcal/mol

Reactant: C=C1CC[C@@]2(O)C[C@@H]12
Product: OC12C=C(CC1)CC2
Reaction energy: 60.4 ± 2.0 kcal/mol
Barrier: 87.3 ± 2.0 kcal/mol

Reactant: C=C1CC[C@@]2(O)C[C@@H]12
Product: C=C(CC)C1CC1=O
Reaction energy: 20.3 ± 0.3 kcal/mol
Barrier: 93.4 ± 0.3 kcal/mol

* * *

Reactant: C/C=C(/Cl)SC.P/C=C/CSCl
Product: CC[C@@](Cl)(SC)[C@H](P)/C=C/SCl
Reaction energy: -22.2 ± 0.8 kcal/mol
Barrier: 36.6 ± 0.8 kcal/mol

* * *

Reactant: O[C@@H]1O[C@@H]2CS[C@@H]2S1
Product: O=CS[C@H]1SC[C@H]1O
Reaction energy: 0.6 ± 0.6 kcal/mol
Barrier: 49.3 ± 0.6 kcal/mol

Reactant: O[C@@H]1O[C@@H]2CS[C@@H]2S1
Product: O=CO[C@@H]1CS[C@@H]1S
Reaction energy: -2.9 ± 0.6 kcal/mol
Barrier: 50.9 ± 0.6 kcal/mol

Reactant: O[C@@H]1O[C@@H]2CS[C@@H]2S1
Product: C=S.OC1OC=CS1
Reaction energy: 30.6 ± 0.6 kcal/mol
Barrier: 54.1 ± 2.1 kcal/mol

Reactant: O[C@@H]1O[C@@H]2CS[C@@H]2S1
Product: C=COC(O)SC=S
Reaction energy: 19.7 ± 0.6 kcal/mol
Barrier: 70.6 ± 2.1 kcal/mol

Reactant: O[C@@H]1O[C@@H]2CS[C@@H]2S1
Product: OC(O)SC1C=CS1
Reaction energy: 17.5 ± 0.6 kcal/mol
Barrier: 78.9 ± 0.6 kcal/mol